Computed activation energies (gas phase, electronic energies; closed-shell steps only)

From N=C1CC(F)NN[SiH2]1

| product | barrier (kJ/mol) | kind |
|---|---|---|
| F.N=C1CC=[NH+][N-][SiH2]1 | 159 ± 2 | loss of hydrogen fluoride |
| F.N=C1CC=NN[SiH2]1 | 194 ± 2 | loss of hydrogen fluoride |
| NC1=[SiH]NNC(F)C1 | 255 ± 2 | [1,3] hydrogen shift |
| N=C1C[C@H](F)N[Si@@H]1N | 278 ± 2 |  |
| N#CCC(F)NN[SiH3] | 302 ± 3 |  |
| N[C@]12C[C@@H](F)NN1[SiH2]2 | 320 ± 2 |  |
| F[C@H]1C[C@H]2N[Si@H]2NN1 | 344 ± 2 |  |
| N=C1C[C-](F)[NH2+]N[SiH2]1 | 374 ± 2 | [1,2] hydrogen shift |
| CC(=N)[SiH2]N/N=C\F | 450 ± 2 |  |

---

From C=C1CN1C(C)(Br)CO

| product | barrier (kJ/mol) | kind |
|---|---|---|
| Br.C=C(CO)N1CC1=C | 125 ± 3 | loss of hydrogen bromide |
| C[C@]12CN1[C@@](C)(Br)CO2 | 234 ± 3 |  |
| C/C(Br)=C/O.CC1=NC1 | 261 ± 3 |  |
| C=C(Br)CO.C=C1CN1 | 339 ± 3 |  |
| C#CCNC(C)(Br)CO | 342 ± 9 |  |

---

From COC=C=C1CO1

| product | barrier (kJ/mol) | kind |
|---|---|---|
| C#CC1CO1.C=O | 212 ± 1 | loss of formaldehyde |
| CO/C=C1/CC1=O | 214 ± 8 | [1,3] shift of a group |

---

From CC1(CN)CC=CN1

| product | barrier (kJ/mol) | kind |
|---|---|---|
| C[C@]1(CN)C[C@H]1C=N | 294 ± 9 | [1,3] shift of a group |
| CC(/C=C\C=N)CN | 311 ± 2 |  |
| C[C@]12CN[C@H](CN1)C2 | 315 ± 3 |  |
| C=C(CN)CCC=N | 349 ± 2 |  |
| C.NCC1=NC=CC1 | 355 ± 9 | loss of methane |
| C=N.CC1CC=CN1 | 444 ± 2 |  |

---

From C=C1OC(N)C=C1C

| product | barrier (kJ/mol) | kind |
|---|---|---|
| C=C([O-])/C(C)=C\C=[NH2+] | 166 ± 2 | ring opening |
| C=C(O)/C(C)=C\C=N | 187 ± 2 |  |
| CC(=O)/C(C)=C\C=N | 298 ± 2 |  |
| Cc1cc(N)oc1C | 306 ± 2 | [1,5] hydrogen shift |

---

From C=C1CC(C)CC(O)=N1

| product | barrier (kJ/mol) | kind |
|---|---|---|
| C=C1CC(C)CC(=O)N1 | 138 ± 3 | [1,3] hydrogen shift |
| C=CC/C(O)=N\C(=C)C | 261 ± 3 |  |
| CC1=NC(O)=CC(C)C1 | 279 ± 3 | [1,5] hydrogen shift |
| C[C@H]1C[C@@H](O)N=C2C[C@H]21 | 343 ± 9 |  |
| C=C(CC(C)C)N=C=O | 361 ± 3 |  |